[R]C=C=C with hydroxyborane (addition): calculated barriers against R (gas phase, electronic energies; relative to separate molecules; lowest routes found; from a machine-learned potential, ±0.5 kcal/mol)

R = chloromethyl: BO.C=C=CCCl → C=CC(BO)CCl

| R | barrier (kcal/mol) | reaction energy (kcal/mol) |
|---|---|---|
| silyl | 13.2 | -43.0 |
| H | 14.8 | -46.1 |
| chloromethyl | 15.1 | -44.1 |
| methyl | 15.3 | -42.4 |
| oxiranyl | 15.5 | -42.7 |
| difluoromethyl | 15.6 | -45.7 |
| methylthio | 15.9 | -44.1 |
| bromo | 16.4 | -49.5 |
| trifluoromethoxy | 16.4 | -47.0 |
| nitro | 16.5 | -49.9 |
| chloro | 17.4 | -47.3 |
| trifluoromethyl | 17.7 | -47.1 |
| vinyl | 18.5 | -40.0 |